Calculated barriers (electronic energies, gas phase; ±0.7 kcal/mol)

reactant: C[Si:3](C)(C)[CH:2]1C=CC[CH:1]=C1
product: C[Si:3](C)(C)[CH:1]1C=[CH:2]C=CC1
bonds: broken C2–Si3; formed C1–Si3
barrier: 48.1 kcal/mol

reactant: C[Si](C)(C)[CH:4]1C=[CH:1]C[CH:2]=[CH:3]1
product: C[Si](C)(C)[C:4]1=C[C@H:1]2C[C@H:2]2[CH2:3]1
bonds: broken C4–H5; formed C1–C2, C3–H5
barrier: 64.2 kcal/mol

reactant: C[Si](C)(C)C1[CH:1]=[CH:2][CH2:3]C=[CH:4]1
product: C[Si](C)(C)[C@@H]1[C@@H:1]2[CH2:2][CH:3]=C[C@H:4]12
bonds: broken C3–H5; formed C1–C4, C2–H5
barrier: 68.2 kcal/mol

reactant: C[Si](C)(C)[CH:4]1C=C[CH2:1][CH:2]=[CH:3]1
product: C[Si](C)(C)/[CH:4]=C\C=[CH2:1].[CH:2]#[CH:3]
bonds: broken C1–C2, C3–C4
barrier: 88.3 kcal/mol

reactant: C[Si:1](C1C=CCC=C1)([CH3:2])[CH3:3]
product: C[Si:1](C1C=CCC=C1)=[CH2:3].[CH4:2]
bonds: broken Si1–C2, C3–H4; formed C2–H4
barrier: 93.5 kcal/mol